Isomers by computed energy, kJ/mol (gas phase, electronic energies; best shapes found; machine-learned potential, ±3 kJ/mol)

CC(=O)/C=C(\[O-])OO  0
CC(=O)CC(=O)O[O-]  51
C=C([O-])CC(=O)OO  83

---

CC(=O)NCC(=O)O[O-]  0
CC(=O)N/C=C(\[O-])OO  35
CC(=O)N/C=C(/[O-])OO  44
CC1=NCC([O-])(OO)O1  48
CC1(O)NC=C(O[O-])O1  213